Easiest reactions found, calculated (gas phase, no zero-point energy; reactants and products apart)

Start: O=C1CN/C1=C/CCl

| product | reaction energy (kcal/mol) | barrier (kcal/mol) |
|---|---|---|
| C=CC1(Cl)NCC1=O | 4 ± 1 | 33 ± 1 |
| OC1=C(/C=C/Cl)NC1 | 16 ± 1 | 45 ± 1 |
| C=N.O=C=C=CCCl | 38 ± 1 | 70 ± 1 |
| O=C1CN2[C@H](CCl)[C@@H]12 | 12 ± 1 | 75 ± 2 |
| NCC(=O)C#CCCl | 11 ± 1 | 80 ± 1 |

Start: NOB(O)C#COCO

| product | reaction energy (kcal/mol) | barrier (kcal/mol) |
|---|---|---|
| C=O.NOB(O)C=C=O | -15 ± 1 | 25 ± 1 |
| NOB(O)C(=C=O)CO | -36 ± 1 | 46 ± 1 |
| C=O.NOB(O)C#CO | 20 ± 1 | 49 ± 1 |

Start: C[C@]12PN1[C@@H]2Br.C[Si]1(O)CC1=S

| product | reaction energy (kcal/mol) | barrier (kcal/mol) |
|---|---|---|
| C[C@@]12[C@@H](Br)N1P2S[C@H]1C[Si@]1(C)O | -49 ± 1 | 17 ± 1 |